Addition, calculated (electronic energies, gas phase; relative to separate molecules; closed-shell steps only; machine-learned potential)

reaction energy, barrier in kcal/mol
- O=C=CCCO.P → O=C(P)CCCO: -26.6 ± 0.5, 45.1 ± 0.5
- C/C=C/N(C)C.P → CCC(P)N(C)C: -16.9 ± 0.5, 34.7 ± 0.5
- C=P(C)(C)C.CN(C)/C=C/O → C=P(C)(C)CC(CO)N(C)C: -19.1 ± 0.8, 40.2 ± 0.8
- CCO.O=C=CS → CCO/C(O)=C\S: -13.2 ± 0.5, 27.6 ± 0.5
- O=C=Cc1ccco1.[SiH4] → O=C=CC1([SiH3])C=CCO1: -3.5 ± 0.6, 39.4 ± 0.6
- CN(C)/C=C/[SiH3].CNC → CNCC(C[SiH3])N(C)C: -16.4 ± 0.6, 81.5 ± 0.6
- CBC.CC/C=C/N(C)C → CCC(CN(C)C)B(C)C: -28.0 ± 0.7, 0.2 ± 0.7
- CN(C)/C=C/C(F)F.CO → C[NH+](C)[CH-]C(CO)C(F)F: 34.0 ± 0.7, 79.5 ± 0.7
- Br.N#CCC=C=O → N=C(Br)CC=C=O: -7.2 ± 0.5, 30.3 ± 0.5
- BO.COc1ccc(C=C=O)cc1 → COC1=CC/C(=C/C(=O)BO)C=C1: -5.1 ± 0.9, 64.4 ± 0.9
- Br.CN(C)/C=C/c1ccccc1 → CN(C)/C=C/C1=CC=CC(Br)C1: 8.6 ± 0.9, 31.3 ± 1.0
- COC=C=O.O → COCC(=O)O: -46.3 ± 0.2, 33.8 ± 0.2
- Br.O=C=CF → O=C(Br)CF: -41.5 ± 0.4, 13.6 ± 0.4
- C#CC/C=C/N(C)C.[SiH4] → CN(C)/C=C/C/C=C/[SiH3]: -43.5 ± 0.6, 53.2 ± 0.6
- C=CO.CN(C)/C=C/S → C=COC(CS)N(C)C: -11.3 ± 0.6, 26.5 ± 0.6